Computed activation energies (gas phase, electronic energies; relative to separate molecules; from a machine-learned potential, ±0.9 kcal/mol)

Reactant: C/C(S)=C(\C)Cl.CCc1c[nH]nn1
Product: CC[C@@]1([C@](C)(Cl)C(C)=S)CNN=N1
Barrier: 37.7 kcal/mol